Substituent effects on [R]C=CC=O with isoprene ([4+2] cycloaddition), calculated (gas phase, electronic energies; relative to separate molecules; lowest routes found; ±0.04 eV)

R = cyanomethyl: C=CC(=C)C.N#CC/C=C/C=O → CC1=CC[C@H](CC#N)[C@@H](C=O)C1

| R | barrier relative to R = H (eV) | reaction energy (eV) |
|---|---|---|
| H | 0.00 | -1.83 |
| trifluoromethoxy | 0.10 | -1.87 |
| cyanomethyl | 0.04 | -1.85 |
| dimethylamino | 0.50 | -1.32 |
| mercapto | 0.29 | -1.73 |
(R = H: 0.73 eV)